Computed reactions, easiest found (gas phase, no zero-point energy; reactants and products apart; ±1.8 kJ/mol)

CCC(=O)O.N
→ CCC(N)(O)O: barrier 170 kJ/mol, energy change 16 kJ/mol
→ CCC(N)=O.O: barrier 182 kJ/mol, energy change 2 kJ/mol
→ CC.NC(=O)O: barrier 344 kJ/mol, energy change -22 kJ/mol